Lowest calculated barriers found (gas phase, no zero-point energy; reactants and products apart)

Start: C=C(O)CCC(=O)Br
  O=C1CCC(O)(Br)C1   activation energy 41.8 ± 0.6 kcal/mol   ΔE = -10.6 ± 0.6 kcal/mol
  Br.C=C(O)CC=C=O   activation energy 43.8 ± 0.6 kcal/mol   ΔE = 31.6 ± 0.6 kcal/mol
  C=C1CCC(O)(Br)O1   activation energy 47.3 ± 0.6 kcal/mol   ΔE = 1.6 ± 0.6 kcal/mol
  OC1=CCC(O)(Br)C1   activation energy 56.6 ± 0.6 kcal/mol   ΔE = 1.7 ± 0.6 kcal/mol
  CC(=O)CCC(=O)Br   activation energy 57.7 ± 0.6 kcal/mol   ΔE = -12.2 ± 0.6 kcal/mol
  O=C1CCC(Br)OC1   activation energy 77.4 ± 0.6 kcal/mol   ΔE = -0.5 ± 0.6 kcal/mol
  C=C(O)C/C=C(\O)Br   activation energy 81.1 ± 0.6 kcal/mol   ΔE = 19.8 ± 0.6 kcal/mol
  C=C(O)CCBr.[C-]#[O+]   activation energy 85.7 ± 0.6 kcal/mol   ΔE = 10.9 ± 0.6 kcal/mol
  C=C=O.CCC(=O)Br   activation energy 93.3 ± 0.6 kcal/mol   ΔE = 16.1 ± 0.6 kcal/mol


Start: C=CN/C(C)=C/CN
  C=CNC(=C)C=C.N   activation energy 50.6 ± 0.6 kcal/mol   ΔE = 11.6 ± 0.6 kcal/mol
  C/C=N/C(C)=C/CN   activation energy 63.4 ± 0.6 kcal/mol   ΔE = -4.2 ± 0.6 kcal/mol
  CC#CCN.CC=N   activation energy 68.3 ± 0.6 kcal/mol   ΔE = 28.9 ± 0.6 kcal/mol
  C=C/N=C(/C)C=C.N   activation energy 72.4 ± 0.6 kcal/mol   ΔE = 9.9 ± 0.6 kcal/mol
  C=C1NCCC1CN   activation energy 78.6 ± 2.1 kcal/mol   ΔE = -15.6 ± 0.6 kcal/mol


Start: CN(C)C1(Cl)NOCCC1=O
  CN(C)C1=NOCCC1=O.Cl   activation energy 10.9 ± 0.8 kcal/mol   ΔE = 5.3 ± 0.8 kcal/mol
  CNC.O=C1CCON=C1Cl   activation energy 53.2 ± 0.8 kcal/mol   ΔE = 17.3 ± 0.8 kcal/mol
  C=CC(=O)C(Cl)(NO)N(C)C   activation energy 73.4 ± 0.8 kcal/mol   ΔE = 10.5 ± 0.8 kcal/mol
  CN(C)C1(Cl)NOCC=C1O   activation energy 79.3 ± 0.8 kcal/mol   ΔE = 10.3 ± 0.8 kcal/mol
  C=CC=O.CN(C)/C(Cl)=[NH+]\[O-]   activation energy 85.0 ± 0.8 kcal/mol   ΔE = 43.1 ± 0.8 kcal/mol


Start: BrOC1=NCC1.N#COC(=N)S
  N#COC(N)(S)N1CC=C1OBr   activation energy 46.7 ± 0.8 kcal/mol   ΔE = -5.0 ± 0.8 kcal/mol
  N#CO[C@@](N)(S)[C@@]1(OBr)CC=N1   activation energy 52.3 ± 0.8 kcal/mol   ΔE = -10.0 ± 0.8 kcal/mol


Start: C[C@@]1(O)CCO[C@](N)(Cl)O1
  CC(=O)CCOC(N)(O)Cl   activation energy 44.3 ± 0.7 kcal/mol   ΔE = 3.8 ± 0.7 kcal/mol
  CC(O)(O)CCOC(=N)Cl   activation energy 55.3 ± 0.7 kcal/mol   ΔE = 12.1 ± 0.7 kcal/mol
  CC(O)(CCO)OC(=N)Cl   activation energy 63.2 ± 0.7 kcal/mol   ΔE = 12.1 ± 0.7 kcal/mol


Start: COC(S)=C=C(C)CN
  COC(=S)/C=C(/C)CN   activation energy 38.1 ± 0.6 kcal/mol   ΔE = -29.3 ± 0.6 kcal/mol
  CC(=C=C=S)CN.CO   activation energy 39.9 ± 0.6 kcal/mol   ΔE = 13.3 ± 0.6 kcal/mol
  C=O.CC(C#CS)CN   activation energy 52.6 ± 0.6 kcal/mol   ΔE = 13.3 ± 0.6 kcal/mol